Calculated reaction path (gas phase, no zero-point energy; from a machine-learned potential, ±0.6 kcal/mol)

C=C=C=CC(=N)OC → C=C=C=CC#N.CO (loss of methanol)

Start (Å)
C 1.2 -2.1 2.3
C 1.2 -1.2 1.3
C 1.1 -0.3 0.3
C 1.1 0.5 -0.6
C -0.0 1.4 -1.0
N 0.2 2.5 -1.7
O -1.2 1.2 -0.4
C -1.8 -0.1 -0.6
H 0.3 -2.2 2.9
H 2.1 -2.7 2.5
H 2.0 0.7 -1.3
H -0.6 3.0 -1.8
H -1.3 -0.8 -0.0
H -2.8 -0.0 -0.2
H -1.8 -0.3 -1.7

Saddle point (Å), 58.3 kcal/mol above the start
C 1.1 -2.1 2.1
C 1.2 -1.2 1.2
C 1.3 -0.3 0.3
C 1.4 0.6 -0.7
C 0.4 1.5 -1.1
N 0.1 2.4 -1.9
O -1.1 1.3 -0.3
C -1.9 0.1 -0.6
H 0.2 -2.3 2.7
H 2.0 -2.7 2.4
H 2.4 0.7 -1.2
H -1.1 2.1 -1.2
H -1.5 -0.7 0.0
H -2.9 0.3 -0.4
H -1.8 -0.2 -1.6

Product (Å), 3.4 kcal/mol from the start
C 1.0 -1.4 2.0
C 1.4 -0.7 0.9
C 1.7 -0.1 -0.2
C 1.8 0.7 -1.3
C 0.8 1.6 -1.6
N -0.1 2.3 -1.9
O -1.6 0.6 0.7
C -2.0 -0.3 -0.3
H 0.1 -1.2 2.4
H 1.7 -2.1 2.4
H 2.7 0.7 -1.9
H -1.3 1.4 0.2
H -2.4 -1.2 0.3
H -2.8 0.0 -0.9
H -1.2 -0.7 -0.9

Changing bonds at start, saddle and product (Å; atoms numbered as listed): C5–O7 1.36, 1.70, 3.42; N6–H12 1.02, 1.36, 2.55; O7–H12 2.34, 1.24, 0.96


CC(Br)N(C)C(C)(C)C=O → C=NC(C)Br.CC(C)=CO

Start (Å)
C 1.0 -0.7 -2.5
C -0.0 -0.3 -1.5
Br -0.8 1.5 -2.3
N 0.4 -0.1 -0.2
C 1.7 0.6 -0.1
C -0.5 -0.0 0.9
C 0.0 -0.8 2.1
C -1.9 -0.5 0.6
C -0.7 1.5 1.3
O -0.6 1.9 2.4
H 0.5 -0.9 -3.5
H 1.8 0.0 -2.6
H 1.5 -1.7 -2.1
H -0.9 -0.9 -1.5
H 1.6 1.6 -0.6
H 2.5 0.1 -0.4
H 1.8 0.9 1.0
H -0.6 -0.6 3.0
H 0.1 -1.8 1.9
H 1.0 -0.4 2.4
H -2.4 0.0 -0.2
H -1.9 -1.6 0.3
H -2.5 -0.4 1.5
H -1.0 2.1 0.4

Saddle point (Å), 55.5 kcal/mol above the start
C 0.8 -0.6 -2.6
C 0.0 0.1 -1.6
Br -0.2 2.0 -2.2
N 0.6 -0.1 -0.3
C 1.7 0.7 0.0
C -0.7 -0.1 1.2
C 0.1 -0.8 2.2
C -1.8 -1.0 0.6
C -0.9 1.2 1.1
O 0.1 2.0 1.5
H 0.3 -0.5 -3.6
H 1.8 -0.2 -2.7
H 0.9 -1.7 -2.4
H -1.0 -0.3 -1.5
H 2.0 1.5 -0.7
H 2.4 0.3 0.7
H 1.0 1.6 0.9
H -0.5 -1.0 3.1
H 0.5 -1.7 1.9
H 0.9 -0.1 2.5
H -2.5 -0.5 0.0
H -1.4 -1.9 0.1
H -2.4 -1.4 1.5
H -1.7 1.7 0.5

Product (Å), 19.3 kcal/mol from the start
C 0.8 -0.9 -3.0
C 0.5 -0.0 -1.8
Br 0.3 1.8 -2.5
N 1.5 -0.2 -0.8
C 2.2 0.8 -0.3
C -1.1 -0.0 1.4
C -0.1 -0.7 2.3
C -2.1 -0.9 0.8
C -1.0 1.3 1.2
O -0.1 2.2 1.7
H 0.0 -0.8 -3.7
H 1.8 -0.6 -3.4
H 0.9 -1.9 -2.6
H -0.5 -0.2 -1.4
H 2.0 1.8 -0.6
H 2.9 0.5 0.5
H 0.4 1.7 2.3
H -0.6 -1.3 3.1
H 0.5 -1.5 1.8
H 0.6 -0.1 2.8
H -2.8 -0.3 0.1
H -1.7 -1.7 0.2
H -2.7 -1.4 1.5
H -1.7 1.8 0.5

Changing bonds at start, saddle and product (Å; atoms numbered as listed): N4–C6 1.48, 2.00, 3.39; C5–H17 1.09, 1.41, 3.27; O10–H17 2.96, 1.17, 0.96